Easiest reactions found, calculated (electronic energies, gas phase; products apart; closed-shell steps only)

From Fc1ccc(C2CCCO2)cc1

| product | reaction energy (kcal/mol) | barrier (kcal/mol) | kind |
|---|---|---|---|
| C=CCC(O)c1ccc(F)cc1 | 9 ± 1 | 85 ± 1 |  |
| CCCC(=O)c1ccc(F)cc1 | -9 ± 1 | 89 ± 2 |  |
| C1=COCC1.Fc1ccccc1 | 23 ± 1 | 112 ± 1 |  |